Reactions found by calculation (gas phase, no zero-point energy; reactants and products apart; closed-shell steps only; machine-learned potential, ±0.7 kcal/mol)

reactant: CN(N)C(=O)[CH2:1][CH2:2][Cl:3]
product: CN(N)C(=O)[CH:1]=[CH2:2].[ClH:3]
bonds: broken C1-H4, C2-Cl3; formed Cl3-H4
reaction energy: 19 kcal/mol
barrier: 61 kcal/mol

reactant: CN(N)C(=[O:1])[CH2:2]CCl
product: CN(N)/C([OH:1])=[CH:2]/CCl
bonds: broken C2-H3; formed O1-H3
reaction energy: 22 kcal/mol
barrier: 62 kcal/mol

reactant: CN([NH2:1])[C:2](CCCl)=[O:3]
product: CN1[NH:1][C:2]1(CCCl)[OH:3]
bonds: broken N1-H4; formed N1-C2, O3-H4
reaction energy: 27 kcal/mol
barrier: 69 kcal/mol

reactant: O=C(CCCl)[N:2]([CH3:1])[NH2:3]
product: O=C(CCCl)[N:2]=[CH2:1].[NH3:3]
bonds: broken C1-H4, N2-N3; formed N3-H4
reaction energy: 2 kcal/mol
barrier: 70 kcal/mol

reactant: N[N:2]([CH3:1])[C:3](=O)CCCl
product: N[N:2]=[CH2:1].O=[CH:3]CCCl
bonds: broken C1-H4, N2-C3; formed C3-H4
reaction energy: 33 kcal/mol
barrier: 84 kcal/mol


reactant: CCCCN([CH2:3][S:2]C#[CH:1])[NH2:4]
product: C(=[CH2:1])=[S:2].CCCC[N+](=[CH2:3])[NH-:4]
bonds: broken S2-C3, N4-H5; formed C1-H5
reaction energy: 19 kcal/mol
barrier: 53 kcal/mol

reactant: C#C[S:1][CH2:2][N:3](CCCC)[NH2:4]
product: C#C[S:1][N:3](CCCC)[CH2:2][NH2:4]
bonds: broken S1-C2, N3-N4; formed S1-N3, C2-N4
reaction energy: -10 kcal/mol
barrier: 59 kcal/mol

reactant: C#CS[CH2:1][N:2](CCCC)[NH2:3]
product: C#CS/[CH:1]=[N:2]/CCCC.[NH3:3]
bonds: broken C1-H4, N2-N3; formed N3-H4
reaction energy: -10 kcal/mol
barrier: 65 kcal/mol

reactant: C#CS[CH2:1]N(CCCC)[NH2:2]
product: C#CS[CH-:1]N(CCCC)[NH3+:2]
bonds: broken C1-H3; formed N2-H3
reaction energy: 63 kcal/mol
barrier: 65 kcal/mol

reactant: C#CSC[N:1]([NH2:2])[CH2:3]CCC
product: C#CSC/[N:1]=[CH:3]/CCC.[NH3:2]
bonds: broken N1-N2, C3-H4; formed N2-H4
reaction energy: -9 kcal/mol
barrier: 76 kcal/mol


reactant: NCC(N)=[C:1]=O.S=[C:2]=C1SC1S
product: NC/C(N)=[C:1](\[O-])[C:2](=S)C1=[S+]C1S
bonds: formed C1-C2
reaction energy: -38 kcal/mol
barrier: 1 kcal/mol


reactant: C/N=C/O[C:3]#[CH:2].O[C@H]1C[C@@H]([OH:1])C1
product: C/N=C/O[C:3]([O:1][C@H]1C[C@@H](O)C1)=[CH2:2]
bonds: broken O1-H4; formed O1-C3, H4-C2
reaction energy: -45 kcal/mol
barrier: 39 kcal/mol